Calculated reactions and barriers (gas phase, no zero-point energy; relative to separate molecules; closed-shell steps only; machine-learned potential)

CCC(C)(C)[C:1]1=[CH:2]CC([CH3:3])C1 → CCC(C)(C)[C@@H:1]1C[C@@H]2C[C@H:2]1[CH2:3]2 (rearrangement): broken C3–H4; formed C1–H4, C2–C3; ΔE +17.7 ± 0.5 kcal/mol, barrier 80.7 ± 2.0 kcal/mol


Cc1n[cH:1][c:2](CO)o1.OC/[CH:3]=C1\C[NH:4]1 → CC1=N[C@H:1]([C@@H:3](CO)C2=[N:4]C2)[C@@H:2](CO)O1 (addition): broken N4–H5; formed C1–C3, C2–H5; ΔE -21.0 ± 1.0 kcal/mol, barrier 34.8 ± 1.0 kcal/mol


Cl/[CH:2]=C\[OH:1].O/C=C(/Br)[C:4]#[CH:3] → O/C=C(Br)\[CH:4]=[CH:3]\[CH:2](Cl)C=[O:1] (addition): broken O1–H5; formed C2–C3, H5–C4; ΔE -42.4 ± 0.7 kcal/mol, barrier 32.0 ± 0.7 kcal/mol

O/[CH:1]=[CH:2]\Cl.O/[CH:4]=C(/Br)C#[CH:3] → O[C@@H:1]1[C@H:2](Cl)[CH:3]=C=C(Br)[C@H:4]1O ([4+2] cycloaddition): formed C1–C4, C2–C3; ΔE -11.1 ± 0.7 kcal/mol, barrier 32.0 ± 0.7 kcal/mol


C[C@@](Br)([C:1]1=CN=C[SiH2:2]1)[C@H:3]1C[O:4]1 → C[C@@]1(Br)/[C:1]2=C/N=C\[SiH2:2][O:4]C[C@H:3]12 (rearrangement): broken C1–Si2, C3–O4; formed C1–C3, Si2–O4; ΔE -18.7 ± 0.8 kcal/mol, barrier 52.7 ± 0.9 kcal/mol

C[C@@](Br)(C1=CN=C[SiH2]1)[C@H:1]1[CH2:2][O:3]1 → CC(Br)(C1=CN=C[SiH2]1)[C:1]([CH3:2])=[O:3] (rearrangement): broken C1–H4, C2–O3; formed C2–H4; ΔE -27.3 ± 0.8 kcal/mol, barrier 63.4 ± 2.2 kcal/mol